Isomers, calculated energies in kcal/mol (gas phase, electronic energies; best shapes found; from a machine-learned potential, ±0.7 kcal/mol)

| isomer | energy |
|---|---|
| CBC/C(=C/CSBO)CC | 0 |
| CB[C@]1(BO)CSC[C@H]1CC | 1 |
| CB[C@]1(CS)BOC[C@H]1CC | 12 |
| C=C(CC)C(BC)(BO)CS | 16 |

---

| isomer | energy |
|---|---|
| O=C/C(=C1\[SiH2]S1)C(O)CO | 0 |
| O=C1O[C@H](CO)[C@@H]1C([SiH3])=S | 5 |
| O=C=C(C([SiH3])=S)C(O)CO | 10 |
| O=C=C1[C@H](O)CO[C@@]1([SiH3])S | 13 |
| O=C=C1[C@H](O)CO[C@]1([SiH3])S | 16 |
| O=C=C1[C@H](O)COS[C@H]1[SiH3] | 21 |